Calculated reactions (electronic energies, gas phase; closed-shell steps only; machine-learned potential)

reaction, barrier (kcal/mol)
N#CC(O)(CC1CC1)c1ccccc1>>C=C(C)CC(O)(C#N)c1ccccc1,74.1 ± 2.2
N#CC(O)(CC1CC1)c1ccccc1>>CC/C=C/C(O)(C#N)c1ccccc1,81.8 ± 1.0